Loss of hydrogen fluoride: 15 computed examples (gas phase, electronic energies; products apart; closed-shell steps only; from a machine-learned potential, ±0.6 kcal/mol)

barrier, reaction energy in kcal/mol
C[C@H]1O[C@H](F)/C1=C\N>>C/C=C(/C=N)C=O.F  39.2  -3.7
CN[C@H](F)[C@H](C)C=N>>CN/C=C(\C)C=N.F  40.7  10.1
C#C/C=C\NC(N)(F)Cl>>C#C/C=C\NC(=N)Cl.F  41.7  6.4
C[C@]1(F)OC=C=C[C@@H]1Cl>>CC1=C(Cl)C=C=CO1.F  54.2  12.7
O=C1CC1CF>>C=CC=C=O.F  54.7  -10.7
CCCCC(C)(C)F>>C=C(C)CCCC.F  57.6  18.1
CCCCC(C)(C)F>>CCCC=C(C)C.F  58.5  17.0
CC1(F)CCC(=O)C1=O>>CC1=CCC(=O)C1=O.F  59.3  5.1
CS[C@H](C)[C@@H](N)CF>>C=C(N)C(C)SC.F  62.9  4.7
CC(C)(F)[C@H]1C[C@H]1F>>CC(C)=C1CC1F.F  63.4  24.3
C[C@H]1N[C@@]1(F)CCl>>CC1N/C1=C\Cl.F  63.6  25.6
CO[C@]1(F)C[C@]1(C)C=N>>COC1=CC1(C)C=N.F  69.7  38.1
B/C(C)=C(/C)F>>BC(C)=C=C.F  73.9  25.7
CO[C@]1(C#CO)C[C@@H]1F>>COC1(C#CO)C=C1.F  78.1  31.0
OC#COC1(F)CC1>>F.OC#COC1=CC1  78.8  43.8